Calculated barriers (gas phase, electronic energies; closed-shell steps only)

CC1(O)[C:1](O)=C[CH2:2][CH:3]=[C:4]1S>>C[C@]1(O)[C@:1]2(O)C=[CH:2][CH2:3][C@:4]12S
broken C2–H5; formed C1–C4, C3–H5
barrier 56.2 ± 0.7 kcal/mol

C[C:1]1([OH:2])C(O)=C[CH2:3]C=C1S>>C[c:1]1c(O)c[cH:3]cc1S.[OH2:2]
broken C1–O2, C3–H4; formed O2–H4
barrier 57.3 ± 0.7 kcal/mol

OC1=C[CH2:3]C=C(S)[C:2]1(O)[CH3:1]>>Oc1c[cH:3]cc(S)[c:2]1O.[CH4:1]
broken C1–C2, C3–H4; formed C1–H4
barrier 65.0 ± 0.7 kcal/mol

OC1=CCC=C(S)[C:2]1([CH3:1])[OH:3]>>OC1=CCC=C(S)[C:2]1=[O:3].[CH4:1]
broken C1–C2, O3–H4; formed C1–H4
barrier 80.6 ± 0.7 kcal/mol

C[C:1]1([OH:2])C(O)=CCC=[C:3]1S>>C[C:1](/C(O)=C\C/C=[CH:3]/S)=[O:2]
broken C1–C3, O2–H4; formed C3–H4
barrier 91.3 ± 0.7 kcal/mol

C=C(C)[C:1]#C[O:2][CH:3]1C=[CH:4]1>>C=C(C)[C:1](=C=[O:2])[CH:4]1C=[CH:3]1
broken O2–C3; formed C1–C4
barrier 15.0 ± 0.4 kcal/mol

FCSC(C1=C([CH3:1])C1)=[O:2]>>FCS/C(=C1\CC1=[CH2:1])[OH:2]
broken C1–H3; formed O2–H3
barrier 44.2 ± 0.6 kcal/mol

O=[C:2](C1=C([CH3:1])C1)[S:3]CF>>FC[SH:3].O=[C:2]=C1CC1=[CH2:1]
broken C1–H4, C2–S3; formed S3–H4
barrier 57.5 ± 0.6 kcal/mol

C[C:1]1=C([C:2](=O)[S:3][CH2:4][F:5])C1>>C[C:1]1([F:5])CC1=[C:2]=O.[S:3]=[CH2:4]
broken C2–S3, C4–F5; formed C1–F5
barrier 61.7 ± 0.6 kcal/mol

CC1=C(C(SCF)=[O:1])[CH2:2]1>>CC1=[CH:2]C/1=C(/SCF)[OH:1]
broken C2–H3; formed O1–H3
barrier 66.6 ± 0.7 kcal/mol

CC1=C([C:1](=O)[S:2][CH2:3]F)C1>>CC1=C([CH:1]=O)C1.F[CH:3]=[S:2]
broken C1–S2, C3–H4; formed C1–H4
barrier 71.2 ± 0.6 kcal/mol

CC(O)/C(N)=[C:1](/[OH:2])[F:3]>>CC(O)C(N)=[C:1]=[O:2].[FH:3]
broken C1–F3, O2–H4; formed F3–H4
barrier 54.0 ± 0.6 kcal/mol

CC([OH:1])/[C:2](N)=[C:3](/O)F>>C[C@@H]1[O:1][C@@:2]1(N)[C@H:3](O)F
broken O1–H4; formed O1–C2, C3–H4
barrier 59.7 ± 0.6 kcal/mol

C[CH:1](/C(N)=C(\F)[OH:3])[OH:2]>>C/[CH:1]=C(\N)C(F)=[O:3].[OH2:2]
broken C1–O2, O3–H4; formed O2–H4
barrier 61.8 ± 0.6 kcal/mol

C[CH:1](/C(N)=[C:3](/O)F)[OH:2]>>C/[CH:1]=C(\N)[C:3](O)(F)[OH:2]
broken C1–O2; formed O2–C3
barrier 64.1 ± 0.6 kcal/mol

C[CH:1]([OH:2])/[C:3](N)=C(/O)F>>C[CH:1]=[O:2].N/[CH:3]=C(\O)F
broken C1–C3, O2–H4; formed C3–H4
barrier 97.7 ± 0.6 kcal/mol

CNC[C:3]([O:2]C=[CH2:1])=[NH:4]>>C([CH3:1])=[O:2].CNC[C:3]#[N:4]
broken O2–C3, N4–H5; formed C1–H5
barrier 38.6 ± 0.6 kcal/mol

CNCC([O:3][CH:2]=[CH2:1])=[NH:4]>>CNCC(=[O:3])[NH2:4].[CH:1]#[CH:2]
broken C1–H5, C2–O3; formed N4–H5
barrier 51.3 ± 0.6 kcal/mol

CN[CH2:4][C:3](=N)[O:2]C=[CH2:1]>>C([CH3:1])=[O:2].CN[CH:4]=[C:3]=N
broken O2–C3, C4–H5; formed C1–H5
barrier 71.2 ± 0.6 kcal/mol

CNC[C:3](=N)[O:2]C=[CH2:1]>>CNC[C:3](=N)[CH2:1]C=[O:2]
broken O2–C3; formed C1–C3
barrier 73.4 ± 0.6 kcal/mol

C=CO[C:1](=[NH:2])[CH2:3]NC>>C=CO[C:1]#[N:2].CN[CH3:3]
broken C1–C3, N2–H4; formed C3–H4
barrier 107.9 ± 0.6 kcal/mol

CO[C:1]#COC1=[N:2][CH2:3]1>>CO[C:1]1=[N:2]C(=[CH2:3])O[C]1
broken N2–C3; formed C1–N2
barrier 21.2 ± 0.6 kcal/mol

C([O:2][CH3:1])#[C:3]OC1=NC1>>C(=[O:2])=[C:3](OC1=NC1)[CH3:1]
broken C1–O2; formed C1–C3
barrier 48.3 ± 2.1 kcal/mol

C=C1CC[C:1]([CH3:2])([NH2:3])C1=C>>C=C1CC[C:1](=[CH2:2])C1=C.[NH3:3]
broken C1–N3, C2–H4; formed N3–H4
barrier 74.3 ± 0.6 kcal/mol

C=C1CCC(N)([CH3:1])[C:2]1=[CH2:3]>>C=C1CC[C@@]2(N)[CH2:1][C@@:2]12[CH3:3]
broken C1–H4; formed C1–C2, C3–H4
barrier 75.9 ± 2.1 kcal/mol

C=C1C[CH2:1][C:2](C)([NH2:3])C1=C>>C=C(C[CH3:1])C(=C)[C:2](C)=[NH:3]
broken C1–C2, N3–H4; formed C1–H4
barrier 97.8 ± 0.6 kcal/mol

N[C@@:1]12C[C@@H](C(=O)N1S)[O:2]2>>N[C:1]1=[N+](S)C(=O)C([O-:2])C1
broken C1–O2
barrier 13.7 ± 0.6 kcal/mol

N[C@:1]12N(S)C(=O)[C@H:3]([CH2:2]1)[O:4]2>>N[C:1](N(S)C(=O)[CH:3]=[CH2:2])=[O:4]
broken C1–C2, C3–O4
barrier 41.8 ± 0.7 kcal/mol